Computed reactions, easiest found (gas phase, no zero-point energy; relative to separate molecules; products apart, ions in contact; closed-shell steps only)

NSC=C=S.SN1CCCN1
* NSCC#[S+].SN1CCC[N-]1, barrier 177 ± 9 kJ/mol   reaction energy 137 ± 9 kJ/mol
NC(=S)/N=C\P.S=C1CN=CS1
* N=C(/N=C\P)SC1NCC(=S)S1, barrier 70 ± 4 kJ/mol   reaction energy -4 ± 4 kJ/mol
* NC1=N[C@@H](P)[C@@H]2SC(=S)CN2S1, barrier 143 ± 4 kJ/mol   reaction energy -49 ± 4 kJ/mol
* N/C(S)=N/C(P)C1=NCC(=S)S1, barrier 144 ± 4 kJ/mol   reaction energy -74 ± 4 kJ/mol
* NC(=S)N(C=P)SC1CN=CS1, barrier 145 ± 4 kJ/mol   reaction energy -41 ± 4 kJ/mol
* N=C(/N=C\P)SSC1CN=CS1, barrier 171 ± 4 kJ/mol   reaction energy -34 ± 4 kJ/mol
CC[C@@]1(C)P[C@@H]1C(C)C
* CC/C(C)=C(\P)C(C)C, barrier 235 ± 3 kJ/mol   reaction energy 25 ± 3 kJ/mol
* C=C(CC)C(P)C(C)C, barrier 250 ± 3 kJ/mol   reaction energy 27 ± 3 kJ/mol
* CC/C(C)=C/PC(C)C, barrier 315 ± 9 kJ/mol   reaction energy 4 ± 3 kJ/mol
* CC/C(=C/C(C)C)PC, barrier 321 ± 9 kJ/mol   reaction energy 6 ± 3 kJ/mol
CC(N)C1CCCC1
* C=CC1CCCC1.N, barrier 305 ± 2 kJ/mol   reaction energy 70 ± 2 kJ/mol
* C.N=CC1CCCC1, barrier 362 ± 9 kJ/mol   reaction energy 66 ± 2 kJ/mol
* C1CCCC1.CC=N, barrier 426 ± 2 kJ/mol   reaction energy 82 ± 2 kJ/mol
* C.NC=C1CCCC1, barrier 454 ± 2 kJ/mol   reaction energy 66 ± 2 kJ/mol
* C1CCCC1.C=CN, barrier 466 ± 2 kJ/mol   reaction energy 95 ± 2 kJ/mol
C/C=C(\N)B1CCCC1
* C=CCCB/C(N)=C/C, barrier 215 ± 3 kJ/mol   reaction energy 103 ± 3 kJ/mol
* C/C=C(\N)B=CCCC, barrier 263 ± 3 kJ/mol   reaction energy 172 ± 3 kJ/mol
* C=CCB(C)/C(N)=C/C, barrier 352 ± 9 kJ/mol   reaction energy 60 ± 3 kJ/mol
C#CC(S)N(C)CS
* C#CC([S-])[NH+](C)CS, barrier 115 ± 2 kJ/mol   reaction energy 65 ± 2 kJ/mol
* C#CC(S)[NH+](C)C[S-], barrier 125 ± 2 kJ/mol   reaction energy 81 ± 2 kJ/mol
* CN1C=C(S)CSC1, barrier 225 ± 9 kJ/mol   reaction energy -172 ± 2 kJ/mol
CN([SiH3])/C=N\[Si]1(C)CC1
* CC[Si]1(C)N=CN(C)[SiH2]1, barrier 175 ± 3 kJ/mol   reaction energy -146 ± 3 kJ/mol
CCN(C(=O)O)C(C)Cl
* CCNC(C)Cl.O=C=O, barrier 191 ± 3 kJ/mol   reaction energy 1 ± 3 kJ/mol
* C=CCl.CCN=C(O)O, barrier 280 ± 3 kJ/mol   reaction energy 183 ± 3 kJ/mol
* C=C.CC(Cl)N=C(O)O, barrier 314 ± 3 kJ/mol   reaction energy 166 ± 3 kJ/mol
* CCN1C(O)(O)C1(C)Cl, barrier 364 ± 3 kJ/mol   reaction energy 187 ± 3 kJ/mol
* C=C.CC(Cl)NC(=O)O, barrier 366 ± 3 kJ/mol   reaction energy 88 ± 3 kJ/mol
* C=CCl.CCNC(=O)O, barrier 377 ± 3 kJ/mol   reaction energy 97 ± 3 kJ/mol